Calculated reactions (electronic energies, gas phase; relative to separate molecules; from a machine-learned potential, ±0.8 kcal/mol)

Reactant: C#CCC(=O)F.c1ccncc1
Product: O=C(F)CC1=C[C@H]2C=C[C@@H]1N=C2
Barrier: 33 kcal/mol

Reactant: C#CCC(=O)F.c1ccncc1
Product: O=C(F)CC1=C[C@H]2C=C[C@@H]1C=N2
Barrier: 33 kcal/mol

Reactant: C#CCC(=O)F.c1ccncc1
Product: O=C(F)CC1=CC2C=CN1C=C2
Barrier: 45 kcal/mol

Reactant: C#CCC(=O)F.c1ccncc1
Product: O=C(F)C=C=CC1C=CN=CC1
Barrier: 48 kcal/mol

Reactant: C#CCC(=O)F.c1ccncc1
Product: C#CCC1(F)OC2C=CN1C=C2
Barrier: 57 kcal/mol


Reactant: CP(C)CC(=O)F.c1ccncc1
Product: CP(C)C[C@]1(F)O[C@@H]2C=C[C@H]1C=N2
Barrier: 44 kcal/mol

Reactant: CP(C)CC(=O)F.c1ccncc1
Product: CP(C)/C=C(\F)OC1CC=CC=N1
Barrier: 64 kcal/mol

Reactant: CP(C)CC(=O)F.c1ccncc1
Product: CP(CC(=O)F)CC1C=CCC=N1
Barrier: 72 kcal/mol


Reactant: O=CCC(=O)F.c1ccncc1
Product: O=C(F)C[C@H]1O[C@H]2C=C[C@@H]1N=C2
Barrier: 37 kcal/mol

Reactant: O=CCC(=O)F.c1ccncc1
Product: O=CC[C@]1(F)O[C@H]2C=C[C@@H]1N=C2
Barrier: 46 kcal/mol

Reactant: O=CCC(=O)F.c1ccncc1
Product: O=C(F)/C=C\OC1CC=CC=N1
Barrier: 53 kcal/mol

Reactant: O=CCC(=O)F.c1ccncc1
Product: O=C/C=C(/F)OC1C=NC=CC1
Barrier: 60 kcal/mol

Reactant: O=CCC(=O)F.c1ccncc1
Product: O=C[C@H](C(=O)F)[C@H]1C=CCN=C1
Barrier: 64 kcal/mol

Reactant: O=CCC(=O)F.c1ccncc1
Product: O=CCC(O)(F)c1ccncc1
Barrier: 80 kcal/mol


Reactant: O=C(F)CCF.c1cc[nH]c1
Product: F.O=C(CCF)n1cccc1
Barrier: 42 kcal/mol

Reactant: O=C(F)CCF.c1cc[nH]c1
Product: FC/C=C(\F)OC1CC=CN1
Barrier: 45 kcal/mol

Reactant: O=C(F)CCF.c1cc[nH]c1
Product: FC/C=C(\F)OC1C=CNC1
Barrier: 48 kcal/mol

Reactant: O=C(F)CCF.c1cc[nH]c1
Product: OC(F)(CCF)n1cccc1
Barrier: 51 kcal/mol

Reactant: O=C(F)CCF.c1cc[nH]c1
Product: O[C@](F)(CCF)[C@H]1C=CN=C1
Barrier: 52 kcal/mol

Reactant: O=C(F)CCF.c1cc[nH]c1
Product: OC(F)(CCF)c1ccc[nH]1
Barrier: 59 kcal/mol

Reactant: O=C(F)CCF.c1cc[nH]c1
Product: O=C(F)C[C@H](F)[C@H]1C=CCN1
Barrier: 71 kcal/mol


Reactant: CS(=O)CC(=O)F.c1cc[nH]c1
Product: CS(=O)CC1(F)OC2C=CC1N2
Barrier: 27 kcal/mol

Reactant: CS(=O)CC(=O)F.c1cc[nH]c1
Product: C[S+](/C=C(\[O-])F)OC1CC=CN1
Barrier: 35 kcal/mol

Reactant: CS(=O)CC(=O)F.c1cc[nH]c1
Product: CS(=O)CC(=O)n1cccc1.F
Barrier: 40 kcal/mol

Reactant: CS(=O)CC(=O)F.c1cc[nH]c1
Product: CS(=O)/C=C(\F)OC1C=CNC1
Barrier: 46 kcal/mol

Reactant: CS(=O)CC(=O)F.c1cc[nH]c1
Product: CS(=O)CC(O)(F)n1cccc1
Barrier: 46 kcal/mol


Reactant: O=C(F)CC1CO1.c1cc[nH]c1
Product: F.O=C(CC1CO1)n1cccc1
Barrier: 41 kcal/mol

Reactant: O=C(F)CC1CO1.c1cc[nH]c1
Product: F/C(=C\[C@H]1CO1)O[C@@H]1C=CNC1
Barrier: 48 kcal/mol

Reactant: O=C(F)CC1CO1.c1cc[nH]c1
Product: O[C@](F)(C[C@H]1CO1)[C@H]1C=CN=C1
Barrier: 52 kcal/mol

Reactant: O=C(F)CC1CO1.c1cc[nH]c1
Product: O=C(F)C[C@]1([C@@H]2C=CCN2)CO1
Barrier: 66 kcal/mol


Reactant: O=C(F)Cc1cccs1.c1cc[nH]c1
Product: F[C@]1(Cc2cccs2)O[C@H]2C=C[C@@H]1N2
Barrier: 29 kcal/mol


Reactant: O=C(F)CC1CCC1.c1cc[nH]c1
Product: OC(F)(CC1CCC1)n1cccc1
Barrier: 54 kcal/mol

Reactant: O=C(F)CC1CCC1.c1cc[nH]c1
Product: O=C(F)[C@H](C1CCC1)[C@@H]1C=CCN1
Barrier: 55 kcal/mol

Reactant: O=C(F)CC1CCC1.c1cc[nH]c1
Product: O=C(F)[C@H](C1CCC1)[C@H]1C=CCN1
Barrier: 60 kcal/mol